Computed barriers and reaction energies (electronic energies, gas phase; reactants and products apart; closed-shell steps only)

C[BH2-:2]/[O+]=[C:1](/F)CC1CC1>>C[BH:2]O[CH:1](F)CC1CC1
broken B2-H3; formed C1-H3
barrier 14.4 ± 0.6 kcal/mol, ΔE -37.4 ± 0.6 kcal/mol

F/[C:1](CC1CC1)=[O+]/[BH2-:3][CH3:2]>>F[C:1](CC1CC1)(O[BH2:3])[CH3:2]
broken C2-B3; formed C1-C2
barrier 31.7 ± 0.6 kcal/mol, ΔE -28.8 ± 0.6 kcal/mol

C[BH2-]/[O+]=C(/F)C[CH:1]1[CH2:2][CH2:3]1>>C[BH2-]/[O+]=C(/F)C[CH2:1][CH:2]=[CH2:3]
broken C1-C3, C2-H4; formed C1-H4
barrier 71.7 ± 0.7 kcal/mol, ΔE -5.5 ± 0.6 kcal/mol

C=C1C2C[O:3][N:2](SC2=O)[CH2:1]1>>C=C1C(C[OH:3])C(=O)S[N:2]=[CH:1]1
broken C1-H4, N2-O3; formed O3-H4
barrier 41.9 ± 2.1 kcal/mol, ΔE -33.8 ± 0.7 kcal/mol

C=C1C[N:1]2[O:2][CH2:3]C1C(=O)[S:4]2>>C=C1C[N+:1]#[SH:4]=C([O-])C1[CH:3]=[O:2]
broken N1-O2, C3-H5; formed S4-H5
barrier 44.4 ± 0.7 kcal/mol, ΔE +16.2 ± 0.7 kcal/mol

C=C1CN2OC[CH:1]1C(=[O:2])S2>>C=C1CN2OC[C:1]1=C([OH:2])S2
broken C1-H3; formed O2-H3
barrier 72.5 ± 0.7 kcal/mol, ΔE +52.3 ± 0.7 kcal/mol

C=C1C2CO[N:2]([CH2:1]1)[S:4]C2=[O:3]>>C=C1C(C([OH:3])=[S:4])CO[N:2]=[CH:1]1
broken C1-H5, N2-S4; formed O3-H5
barrier 80.3 ± 0.8 kcal/mol, ΔE -4.5 ± 0.7 kcal/mol

CC[C@H](C)[C@@H:1]([OH:2])[CH2:3]/N=[N:4]/C>>CCC(C)[CH:1]=[O:2].C[NH:4]N=[CH2:3]
broken C1-C3, O2-H5; formed N4-H5
barrier 34.6 ± 0.7 kcal/mol, ΔE +16.8 ± 0.7 kcal/mol

CC[C@H](C)[C@@H:1]([OH:2])[CH2:3]/N=N/C>>CCC(C)/[CH:1]=[CH:3]/N=N/C.[OH2:2]
broken C1-O2, C3-H4; formed O2-H4
barrier 64.9 ± 0.7 kcal/mol, ΔE +11.0 ± 0.7 kcal/mol

CC[C@H](C)[C@@H](O)C/[N:1]=N/[CH3:2]>>CC[C@H](C)[C@@H](O)C[NH:1]N=[CH2:2]
broken C2-H3; formed N1-H3
barrier 69.8 ± 0.7 kcal/mol, ΔE +0.9 ± 0.7 kcal/mol

CC[C@H:1](C)[C@H:2](C/N=N/C)[OH:3]>>CC/[C:1](C)=[CH:2]\C/N=N/C.[OH2:3]
broken C1-H4, C2-O3; formed O3-H4
barrier 75.0 ± 0.7 kcal/mol, ΔE +12.8 ± 0.7 kcal/mol

CC[C@H:1](C)[C@H:2](C/N=N/C)[OH:3]>>C/N=N/C[CH:2]=[O:3].CC[CH2:1]C
broken C1-C2, O3-H4; formed C1-H4
barrier 92.3 ± 0.7 kcal/mol, ΔE +17.8 ± 0.7 kcal/mol

CS[C@H](C)[C@H:1](S)[CH2:2][OH:3]>>CSC(C)[C:1](S)=[CH2:2].[OH2:3]
broken C1-H4, C2-O3; formed O3-H4
barrier 71.6 ± 0.6 kcal/mol, ΔE +11.4 ± 0.6 kcal/mol

CS[C@H:1](C)[C@@H:2](CO)[SH:3]>>CS/[C:1](C)=[CH:2]/CO.[SH2:3]
broken C1-H4, C2-S3; formed S3-H4
barrier 72.2 ± 0.6 kcal/mol, ΔE +19.2 ± 0.6 kcal/mol

C[S:1][C@H:2](C)[C@H:3](S)CO>>C/[CH:2]=[C:3](/S)CO.C[SH:1]
broken S1-C2, C3-H4; formed S1-H4
barrier 74.5 ± 0.6 kcal/mol, ΔE +22.6 ± 0.6 kcal/mol

CS[C@H](C)[C@H:1]([SH:2])[CH2:3]O>>CSC(C)[CH:1]=[S:2].O[CH3:3]
broken C1-C3, S2-H4; formed C3-H4
barrier 81.7 ± 0.6 kcal/mol, ΔE +23.5 ± 0.6 kcal/mol

CS[C@H](C)[C@H:1](S)[CH2:2][OH:3]>>CSC(C)[CH2:1]S.[CH2:2]=[O:3]
broken C1-C2, O3-H4; formed C1-H4
barrier 94.3 ± 0.6 kcal/mol, ΔE +19.9 ± 0.6 kcal/mol

CC[C@H:1](N(C)C)[C@@H:2](C)[SH:3]>>CC[CH2:1]N(C)C.C[CH:2]=[S:3]
broken C1-C2, S3-H4; formed C1-H4
barrier 69.7 ± 0.6 kcal/mol, ΔE +20.5 ± 0.6 kcal/mol

CC[C@H](N(C)C)[C@@H:1]([CH3:2])[SH:3]>>CCC(N(C)C)[CH:1]=[S:3].[CH4:2]
broken C1-C2, S3-H4; formed C2-H4
barrier 90.1 ± 2.1 kcal/mol, ΔE +18.3 ± 0.6 kcal/mol

C[C@@H]1C[C@@](C)(Cl)C[S:1][N:2]1[OH:3]>>C[C@H](C[C@@](C)(Cl)C[SH:1])[N:2]=[O:3]
broken S1-N2, O3-H4; formed S1-H4
barrier 54.3 ± 2.1 kcal/mol, ΔE +10.7 ± 0.7 kcal/mol

C[C@]1(Cl)CS[N:2]([OH:3])[C@H:1](C)C1>>CC(Cl)(CS[N:2]=[O:3])C[CH2:1]C
broken C1-N2, O3-H4; formed C1-H4
barrier 100.3 ± 0.7 kcal/mol, ΔE +7.6 ± 0.7 kcal/mol

N[NH:1][C:2](Cl)(CF)[Cl:3]>>N/[N:1]=[C:2](\Cl)CF.[ClH:3]
broken N1-H4, C2-Cl3; formed Cl3-H4
barrier 24.6 ± 0.5 kcal/mol, ΔE +2.2 ± 0.5 kcal/mol

NN[C:1](Cl)([Cl:2])[CH2:3]F>>NN/[C:1](Cl)=[CH:3]\F.[ClH:2]
broken C1-Cl2, C3-H4; formed Cl2-H4
barrier 32.4 ± 0.5 kcal/mol, ΔE +20.8 ± 0.5 kcal/mol

NN[C:1](Cl)([Cl:2])[CH2:3][F:4]>>NN[C:1](Cl)([CH2:3][Cl:2])[F:4]
broken C1-Cl2, C3-F4; formed C1-F4, Cl2-C3
barrier 45.8 ± 0.5 kcal/mol, ΔE -7.8 ± 0.5 kcal/mol

CC(P(N)[NH2:2])=[C:1]=O>>CC1=[C:1]([O-])[NH2+:2]P1N
formed C1-N2
barrier 12.4 ± 0.5 kcal/mol, ΔE +11.9 ± 0.5 kcal/mol

CC(=C=O)[P:1]([NH2:2])[NH2:3]>>CC(=C=O)[P:1]=[NH:3].[NH3:2]
broken P1-N2, N3-H4; formed N2-H4
barrier 45.4 ± 0.5 kcal/mol, ΔE +28.2 ± 0.5 kcal/mol

C[C:1](=C=[O:2])[P:3](N)[NH2:4]>>C[C:1]#C[OH:2].N[P:3]=[NH:4]
broken C1-P3, N4-H5; formed O2-H5
barrier 47.6 ± 0.5 kcal/mol, ΔE +52.4 ± 0.5 kcal/mol

C[C:1](=C=[O:2])[P:3](N)N>>C[C:1]#C[O:2][P:3](N)N
broken C1-P3; formed O2-P3
barrier 51.7 ± 0.5 kcal/mol, ΔE +17.4 ± 0.5 kcal/mol

C[C:1](=C=O)[P:2](N)[NH2:3]>>C[CH:1]=C=O.N[P:2]=[NH:3]
broken C1-P2, N3-H4; formed C1-H4
barrier 57.5 ± 0.5 kcal/mol, ΔE +23.4 ± 0.5 kcal/mol

C/[CH:3]=C/[CH:1]1[BH2-][OH+:2]1.CSNC(C)[NH2:4]>>CSN[C@H](C)[NH2+:4][C@@H:3](C)/C=[CH:1]/[BH2-][OH:2]
broken C1-O2; formed C3-N4
barrier 15.2 ± 0.8 kcal/mol, ΔE -9.0 ± 0.8 kcal/mol

CC1=N[CH2:1][O:2][CH2:3][C:4]1(C)C>>CC(N=[CH2:1])=[C:4](C)C.[O:2]=[CH2:3]
broken C1-O2, C3-C4
barrier 58.5 ± 0.7 kcal/mol, ΔE +37.5 ± 0.7 kcal/mol

CC1(C)COC[N:2]=C1[CH3:1]>>CC1(C)COC[NH:2]C1=[CH2:1]
broken C1-H3; formed N2-H3
barrier 67.0 ± 0.6 kcal/mol, ΔE +8.0 ± 0.6 kcal/mol

CC1=N[CH2:1]OC[C:2]1(C)[CH3:3]>>CC1=[C:2](C)CO[CH:1]=N1.[CH4:3]
broken C1-H4, C2-C3; formed C3-H4
barrier 80.1 ± 0.6 kcal/mol, ΔE +13.1 ± 0.6 kcal/mol

CC1=N[CH2:1][O:2][CH2:3]C1(C)C>>C/C(=N/[CH:1]=[O:2])C(C)(C)[CH3:3]
broken C1-H4, O2-C3; formed C3-H4
barrier 97.0 ± 2.2 kcal/mol, ΔE -1.6 ± 0.6 kcal/mol

CC1=NC[O:1][CH2:2][C:3]1(C)[CH3:4]>>CC1=NC[O:1][C:3]1(C)[CH2:2][CH3:4]
broken O1-C2, C3-C4; formed O1-C3, C2-C4
barrier 100.3 ± 0.6 kcal/mol, ΔE -4.2 ± 0.6 kcal/mol

CN(CCl)C(C(=S)[CH3:1])=[S:2]>>C/[N+](CCl)=C(\C([S-])=[CH2:1])[SH:2]
broken C1-H3; formed S2-H3
barrier 40.4 ± 0.6 kcal/mol, ΔE +27.3 ± 0.6 kcal/mol

CN(CCl)C(=S)C([CH3:1])=[S:2]>>CN(CCl)C(=S)C(=[CH2:1])[SH:2]
broken C1-H3; formed S2-H3
barrier 60.6 ± 0.7 kcal/mol, ΔE +5.0 ± 0.6 kcal/mol

CC(=[S:1])[C:2](=S)[N:3](C)[CH2:4]Cl>>C/[N:3]=[CH:4]\Cl.CC([SH:1])=[C:2]=S
broken C2-N3, C4-H5; formed S1-H5
barrier 68.1 ± 0.6 kcal/mol, ΔE +36.7 ± 0.6 kcal/mol

CC(=[S:1])[C:2](=S)[N:3](CCl)[CH3:4]>>CC([SH:1])=[C:2]=S.ClC[N:3]=[CH2:4]
broken C2-N3, C4-H5; formed S1-H5
barrier 68.7 ± 0.6 kcal/mol, ΔE +40.6 ± 0.6 kcal/mol

CC1=[CH:4]SC(=O)[C:3]1(CBr)[O:2][CH3:1]>>CC1=[C:3](CBr)C(=O)S[CH2:4]1.[CH2:1]=[O:2]
broken C1-H5, O2-C3; formed C4-H5
barrier 44.2 ± 0.8 kcal/mol, ΔE +3.0 ± 0.8 kcal/mol

CC1=C[S:4][C:3](=O)[C:2]1(CBr)[O:1]C>>C/C(C=[S:4])=[C:2](\CBr)[C:3](=O)[O:1]C
broken O1-C2, C3-S4; formed O1-C3
barrier 48.9 ± 0.8 kcal/mol, ΔE +3.9 ± 0.8 kcal/mol